Lowest calculated barriers found (gas phase, no zero-point energy; relative to separate molecules; closed-shell steps only; machine-learned potential)

reaction, barrier, reaction energy (kcal/mol)
COc1ccc(/C=C\O)cc1.O=[O+][O-]>>COc1ccc([C@@H]2OOO[C@@H]2O)cc1,2 ± 1,-57 ± 1
COc1ccc(/C=C\O)cc1.O=[O+][O-]>>COc1ccc(/C=C\O)cc1OOO,36 ± 2,-44 ± 1
CC(=O)C(N)/C(CN)=C(/C)N>>CC1=C(CN)[C@@H](N)[C@@](C)(O)N1,34 ± 1,-4 ± 1
CC(=O)C(N)/C(CN)=C(/C)N>>CC(=O)[C@@H](N)[C@]1([C@@H](C)N)CN1,85 ± 1,15 ± 1
C=CC1=C(C)C(F)CC1>>C=C1/C(=C\C)CCC1F,42 ± 1,6 ± 1
C=CC1=C(C)C(F)CC1>>C=C[C@@]12CC[C@H](F)[C@@H]1C2,76 ± 2,13 ± 1
C=CC1=C(C)C(F)CC1>>C/C=C1/CCC(F)=C1C,82 ± 1,2 ± 1
C=CC1=C(C)C(F)CC1>>C/C=C1\CCC(F)=C1C,88 ± 1,-1 ± 1
C=P.N#C/C=C\O>>CPC(C#N)C=O,17 ± 1,-30 ± 1
C=P.N#C/C=C\O>>OC1C=C=NCP1,29 ± 1,17 ± 1
C=P.N#C/C=C\O>>CPO/C=C\C#N,31 ± 1,-32 ± 1
C=P.N#C/C=C\O>>CPN=C=C=CO,34 ± 1,4 ± 1
C=P.N#C/C=C\O>>OC=C=C=NCP,44 ± 1,20 ± 1
C#[N+][O-].O/C=C/Cl>>O=CC(Cl)/C=N\O,13 ± 1,-40 ± 1
CN1CNOC(CS)C1>>CN(C=N)CC(O)CS,57 ± 2,-41 ± 1
CN1CNOC(CS)C1>>CN1CC(CS)[NH+]([O-])C1,61 ± 2,13 ± 1
CN1CNOC(CS)C1>>C=NOC(CS)CNC,61 ± 1,4 ± 1
CN1CNOC(CS)C1>>CN1C[C@@H](CS)O[C@@H]1N,71 ± 1,-44 ± 1
CN1CNOC(CS)C1>>C[NH+]1CNO[C-](CS)C1,75 ± 1,62 ± 1
CN1CNOC(CS)C1>>CN(/C=C/CS)CNO,81 ± 1,5 ± 1